Calculated reaction path (electronic energies, gas phase; ±0.6 kcal/mol)

C=C1C=C(O)NC1 → C=C1C=C([O-])[NH2+]C1 ([1,3] hydrogen shift)

14
reactant, positions in Å
C -0.045 -0.795 2.158
C -0.024 -0.393 0.882
C 0.886 -0.778 -0.179
C 0.593 -0.040 -1.263
O 1.181 -0.098 -2.472
N -0.423 0.902 -1.072
C -0.970 0.633 0.275
H 0.667 -1.521 2.521
H -0.770 -0.405 2.857
H 1.703 -1.473 -0.097
H 1.047 0.747 -2.911
H -1.124 0.862 -1.799
H -1.981 0.228 0.199
H -1.006 1.550 0.861

14
transition state, 43.5 kcal/mol above the reactant
C 0.611 0.446 -2.046
C 0.316 0.229 -0.760
C 1.084 0.552 0.439
C 0.472 -0.005 1.505
O 0.348 -0.001 2.789
N -0.682 -0.829 1.080
C -1.015 -0.350 -0.283
H -0.087 0.186 -2.830
H 1.547 0.900 -2.336
H 1.931 1.214 0.473
H -0.822 -0.521 2.310
H -0.390 -1.803 1.056
H -1.763 0.436 -0.199
H -1.399 -1.154 -0.905

14
product, 10.1 kcal/mol relative to the reactant
C 0.578 0.521 -1.998
C 0.320 0.271 -0.705
C 1.097 0.573 0.462
C 0.637 0.054 1.640
O 0.840 -0.035 2.824
N -0.724 -0.808 1.125
C -0.972 -0.389 -0.269
H -0.121 0.228 -2.769
H 1.479 1.031 -2.303
H 2.006 1.150 0.446
H -1.475 -0.604 1.773
H -0.481 -1.788 1.215
H -1.785 0.333 -0.262
H -1.249 -1.235 -0.892

Bond lengths, start to saddle to product (Å; atoms in order): O5–H11 0.96, 1.37, 2.61; N6–H11 2.36, 1.28, 1.01


CCSN(CF)[SiH2]C → C=C.C[SiH2]N(S)CF (loss of ethylene)

20
reactant, positions in Å
C 0.856 -2.838 0.565
C 0.780 -1.479 -0.114
S 0.902 -0.210 1.176
N 0.504 1.227 0.369
C 1.495 1.823 -0.442
F 1.579 1.199 -1.696
Si -1.167 1.713 0.414
C -2.314 0.470 -0.354
H 0.854 -3.629 -0.182
H 0.007 -2.989 1.230
H 1.769 -2.932 1.152
H -0.166 -1.347 -0.636
H 1.590 -1.340 -0.826
H 2.478 1.720 0.013
H 1.246 2.865 -0.635
H -1.207 2.997 -0.318
H -1.556 1.926 1.821
H -2.072 0.299 -1.403
H -3.343 0.823 -0.292
H -2.255 -0.479 0.178

20
transition state, 60.8 kcal/mol above the reactant
C 1.038 -2.974 0.767
C 0.565 -2.903 -0.543
S 0.612 -0.512 0.090
N 0.476 1.171 0.081
C 1.552 1.932 -0.453
F 1.418 2.089 -1.831
Si -1.062 1.863 0.547
C -2.473 1.086 -0.369
H 2.086 -3.205 0.920
H 0.362 -3.327 1.535
H 1.084 -1.641 1.148
H -0.486 -3.002 -0.764
H 1.244 -2.870 -1.381
H 2.494 1.414 -0.284
H 1.564 2.935 -0.030
H -0.945 3.307 0.248
H -1.250 1.684 2.001
H -2.325 1.156 -1.446
H -3.410 1.584 -0.115
H -2.562 0.034 -0.101

20
product, 26.9 kcal/mol relative to the reactant
C 1.209 -3.686 1.125
C 0.758 -3.641 -0.127
S 0.480 -0.407 -0.044
N 0.431 1.297 0.068
C 1.386 2.005 -0.699
F 1.029 2.061 -2.052
Si -1.103 1.988 0.531
C -2.469 1.579 -0.655
H 2.266 -3.638 1.345
H 0.534 -3.776 1.964
H 1.065 -0.671 1.135
H -0.299 -3.690 -0.348
H 1.433 -3.551 -0.967
H 2.356 1.516 -0.658
H 1.443 3.037 -0.356
H -0.863 3.445 0.582
H -1.426 1.479 1.877
H -2.249 1.980 -1.644
H -3.417 1.994 -0.314
H -2.583 0.498 -0.742

Changing bonds at start, saddle and product (Å; atoms numbered as listed): C1–H11 1.09, 1.39, 3.02; C2–S3 1.81, 2.47, 3.25; S3–H11 2.86, 1.62, 1.34


C#C[C@@H]1C[C@@H](NC)N[C@H](O)N1 → C#C[C@@H](N)C[C@@H](NC)NC=O

24
reactant, positions in Å
C -2.661 2.223 -1.738
C -2.053 1.362 -1.153
C -1.309 0.332 -0.427
C 0.182 0.646 -0.365
C 0.910 -0.383 0.524
N 1.174 0.029 1.889
C 2.148 1.098 2.007
N 0.074 -1.574 0.616
C -0.526 -1.961 -0.623
O 0.475 -2.157 -1.618
N -1.472 -0.965 -1.094
H -3.195 2.979 -2.258
H -1.690 0.296 0.600
H 0.328 1.650 0.030
H 0.579 0.625 -1.380
H 1.884 -0.596 0.073
H 0.301 0.271 2.340
H 2.295 1.332 3.059
H 1.880 2.025 1.486
H 3.101 0.754 1.604
H 0.599 -2.333 1.026
H -1.052 -2.904 -0.463
H 0.067 -1.903 -2.449
H -2.418 -1.296 -0.971

24
transition state, 36.3 kcal/mol above the reactant
C -2.648 2.113 -1.964
C -2.078 1.307 -1.275
C -1.370 0.316 -0.467
C 0.082 0.716 -0.202
C 0.859 -0.384 0.574
N 1.358 0.003 1.874
C 2.415 0.998 1.811
N -0.043 -1.508 0.781
C -0.504 -2.075 -0.468
O 0.365 -2.232 -1.485
N -1.368 -0.984 -1.160
H -3.152 2.827 -2.570
H -1.886 0.183 0.485
H 0.075 1.644 0.373
H 0.563 0.927 -1.158
H 1.725 -0.674 -0.025
H 0.589 0.328 2.449
H 2.751 1.232 2.818
H 2.127 1.935 1.319
H 3.259 0.580 1.264
H 0.442 -2.218 1.314
H -1.134 -2.940 -0.228
H -0.498 -1.257 -1.937
H -2.303 -1.293 -1.406

24
product, -6.1 kcal/mol relative to the reactant
C -1.879 2.723 -1.918
C -1.578 1.747 -1.275
C -1.221 0.532 -0.521
C 0.302 0.358 -0.560
C 0.925 -0.560 0.499
N 0.780 -0.098 1.868
C 1.699 0.973 2.223
N 0.411 -1.920 0.481
C 0.339 -2.708 -0.605
O 0.683 -2.388 -1.731
N -1.900 -0.666 -1.015
H -2.148 3.577 -2.486
H -1.548 0.690 0.511
H 0.759 1.340 -0.428
H 0.584 0.002 -1.549
H 1.998 -0.589 0.287
H -0.174 0.203 2.024
H 1.509 1.276 3.251
H 1.628 1.860 1.586
H 2.719 0.596 2.169
H 0.161 -2.300 1.376
H -0.075 -3.699 -0.375
H -1.481 -0.952 -1.893
H -2.871 -0.453 -1.203

Changing bonds at start, saddle and product (Å; atoms numbered as listed): C9–N11 1.45, 1.55, 3.06; O10–H23 0.96, 1.38, 2.60; N11–H23 2.26, 1.20, 1.01